Easiest reactions found, calculated (electronic energies, gas phase; products apart; closed-shell steps only; machine-learned potential)

{
 "reactant": "O=C1CC(=S)OP1",
 "reactions_kj_mol": [
  {
   "product": "C=C1OPC(=O)S1",
   "reaction_energy": 2,
   "barrier": 218,
   "error": 2,
   "type": "[1,3] shift of a group"
  },
  {
   "product": "O=c1cc(S)o[pH]1",
   "reaction_energy": -3,
   "barrier": 223,
   "error": 2,
   "type": "[1,3] hydrogen shift"
  },
  {
   "product": "C=C(S)OP=C=O",
   "reaction_energy": 108,
   "barrier": 232,
   "error": 2
  },
  {
   "product": "[O-]C1=POC(=[SH+])C1",
   "reaction_energy": 100,
   "barrier": 244,
   "error": 9,
   "type": "[1,4] hydrogen shift"
  },
  {
   "product": "S=C1CC2OP2O1",
   "reaction_energy": -39,
   "barrier": 253,
   "error": 9
  },
  {
   "product": "OC1=POC(=S)C1",
   "reaction_energy": 9,
   "barrier": 258,
   "error": 2,
   "type": "[1,3] hydrogen shift"
  },
  {
   "product": "O=C1CC(=O)SP1",
   "reaction_energy": -54,
   "barrier": 263,
   "error": 2,
   "type": "[1,3] shift of a group"
  }
 ]
}

---

{
 "reactant": "C=C(C)/C=C/[C@H]1C[C@@H]1Br",
 "reactions_kj_mol": [
  {
   "product": "C=C(Br)/C=C\\CC(=C)C",
   "reaction_energy": -18,
   "barrier": 235,
   "error": 9
  },
  {
   "product": "CC(C)=C[C@H]1[C@H]2C[C@@]12Br",
   "reaction_energy": 91,
   "barrier": 314,
   "error": 3
  },
  {
   "product": "CC(C)=C/C=C1\\CC1Br",
   "reaction_energy": 37,
   "barrier": 331,
   "error": 3,
   "type": "[1,5] hydrogen shift"
  }
 ]
}

---

{
 "reactant": "NC(=O)/C=C/[C@H]1C[C@@H]1Oc1ccccc1",
 "reactions_kj_mol": [
  {
   "product": "NC(=O)/C=C/C1C=C1.O=C1C=CC=CC1",
   "reaction_energy": 250,
   "barrier": 336,
   "error": 5
  }
 ]
}